Ring closure (ring of 4): 6 computed examples (gas phase, no zero-point energy)

(barrier, reaction energy; eV)
- C=CO/C(C#N)=C(/Br)C=C → C=COC1(C#N)CC=C1Br: 2.19 ± 0.03, 0.43 ± 0.03
- C=N/C(=C/N)CN → NCC1=NCC1N: 1.44 ± 0.02, 0.22 ± 0.02
- C=C(C)/C=C/N → CC1=CC(N)C1: 1.69 ± 0.02, 0.60 ± 0.02
- CN/C(=C/O)N=S → CNC1=NSC1O: 1.27 ± 0.09, -0.43 ± 0.02
- C=NC(=C)C(C)(Br)CC → CCC(C)(Br)C1=NCC1: 1.72 ± 0.03, -0.02 ± 0.03
- O=C=C1OCCCC1=O → O=C1OC2=C1OCCC2: 0.70 ± 0.02, 0.57 ± 0.02